Computed reactions and barriers (gas phase, no zero-point energy; from a machine-learned potential, ±0.6 kcal/mol)

O=C1SC[CH:3]=[C:2]1C[BH2:1]>>O=C1SC[CH2:3][C:2]12C[BH:1]2
broken B1-H4; formed B1-C2, C3-H4
ΔE = 12.5 kcal/mol; Ea = 25.2 kcal/mol

O=[C:6]1[C:2](C[BH2:1])=[CH:3][CH2:4][S:5]1>>[O+]#[C:6][C:2]1([CH2:3][CH:4]=[S:5])C[BH2-:1]1
broken C4-H7, S5-C6; formed B1-C2, C3-H7
ΔE = 32.9 kcal/mol; Ea = 50.2 kcal/mol

O=[C:5]1[C:2](C[BH2:1])=C[CH2:3][S:4]1>>[O+]#[C:5][C:2]1(/C=[CH:3]\[SH:4])C[BH2-:1]1
broken C3-H6, S4-C5; formed B1-C2, S4-H6
ΔE = 32.4 kcal/mol; Ea = 63.5 kcal/mol